Calculated reactions, lowest barriers found (electronic energies, gas phase; relative to the pair in contact; from a machine-learned potential, ±0.6 kcal/mol)

From C=S(=O)([O-])OC.F

| product | barrier (kcal/mol) | reaction energy (kcal/mol) |
|---|---|---|
| COS(C)(=O)([O-])F | 14.3 | +11.4 |

From C=[NH2+].Fc1ccccc1

| product | barrier (kcal/mol) | reaction energy (kcal/mol) |
|---|---|---|
| F[C@]12C=C[C@H](C=C1)C[NH2+]2 | 16.4 | +6.1 |
| FC1=C[C@@H]2C=C[C@H]1[NH2+]C2 | 24.6 | +10.5 |
| [NH2+]=C[C@H]1C=C[C@H](F)C=C1 | 45.7 | +11.9 |
| [NH2+]=CC1C=CCC=C1F | 48.1 | +7.6 |
| [NH2+]=CC1(F)C=CC=CC1 | 49.4 | +7.0 |

From C=[O+]C.c1ccc(C2CC2)cc1

| product | barrier (kcal/mol) | reaction energy (kcal/mol) |
|---|---|---|
| COCCC[CH+]c1ccccc1 | 3.0 | -29.7 |

From FC(F)(F)c1ccccc1.O=[N+]=O

| product | barrier (kcal/mol) | reaction energy (kcal/mol) |
|---|---|---|
| O=[N+]1O[C@@H]2C=C[C@H]1C=C2C(F)(F)F | 10.3 | +0.2 |
| O=[N+]1O[C@]2(C(F)(F)F)C=C[C@H]1C=C2 | 11.8 | +2.4 |